Addition, calculated barrier and reaction energy (gas phase, no zero-point energy; relative to separate molecules; closed-shell steps only; from a machine-learned potential, ±3 kJ/mol)

barrier, reaction energy in kJ/mol
CC(=O)/C=C/C=O.c1cc[nH]c1 → C[C@@](O)(/C=C/C=O)[C@@H]1C=CN=C1: 168, 31
C1=CCC=C1.COC(=O)/C=C/C=O → CO/C(O)=C/C(C=O)C1=CCC=C1: 205, 6
C#N.CN(C)/C=C\C=O → C=NC(C=C=O)N(C)C: 198, 12
BO.NCc1ccc(F)cc1 → BO[C@@H]1C=C(F)C=C[C@H]1CN: 276, 86
NCc1ccco1.c1ccncc1 → C1=CNC(NCc2ccco2)C=C1: 221, 34
CN.O=C/C=C/Cl → CNC(Cl)/C=C\O: 69, -81
C1=CCC=C1.N/C=C/C=O → NC(CC=O)C1C=CC=C1: 133, -51
C=COC.O=C/C=C/C(F)F → C=COCC(CC=O)C(F)F: 338, -92
BC.CC(=O)/C=C\C=O → CBC(CC=O)C(C)=O: -3, -153
C=C(O)NCl.N=C=NCC=N → N=CC/N=C(/N)CC(=O)NCl: 44, -211
BO.O=C/C=C/c1cccs1 → OBO/C=C\Cc1cccs1: 37, -203
C=[N+](C)[O-].O=C/C=C/c1cccs1 → CN(O)CC(=O)/C=C/c1cccs1: 143, -103
C=CC/C=C/C=O.Cl → C=CCC(Cl)CC=O: 172, -64
C=C1OC=C1Br.OC1SCN1O → CC1=C(Br)[C@@H](ON2CS[C@H]2O)O1: 238, -122
CS.NCCC(=O)O → CSC(O)(O)CCN: 177, 14
Br.Cc1ccc(/C=C\C=O)cc1 → C[C@@H]1C=CC(/C=C\C=O)=C[C@H]1Br: 177, 47
CBC.NCc1ccc(Cl)cc1 → CB(C)[C@]1(Cl)C=C[C@@H](CN)C=C1: 169, -4
CCC(=O)C=O.Oc1ncc[nH]1 → O=CC(=O)CC[C@@H]1C=N[C@@H](O)N1: 318, 24
C1=CCC=C1.N#CCCN → NCC/C=N/C1C=CC=C1: 196, 19
O=C/C=C/CO.c1cc[nH]c1 → O=C(/C=C/CO)C1C=CCN1: 228, 6
Nc1ccc(/C=C/C=O)cc1.P → Nc1ccc(C/C=C\OP)cc1: 181, -49
BO.NCc1ccc(F)cc1 → NCC1=CCC(F)=CC1BO: 201, -4
Nc1ccccc1.O=C/C=C\F → NC1=CC[C@@H]([C@H](F)C=C=O)C=C1: 221, 35
CCO.O=C/C=C/Cl → CCOC(Cl)/C=C\O: 81, -53
BO.CN(C)CN → CN(CN)C[BH2-][OH2+]: 230, 102